Calculated reactions (gas phase, no zero-point energy; relative to separate molecules; closed-shell steps only; machine-learned potential, ±0.8 kcal/mol)

Reactant: C=P.O=C1C=C(CF)C(=O)N1
Product: C=P[C@H]1C(=O)NC(=O)[C@@H]1CF
Barrier: 22.6 kcal/mol

Reactant: C=P.O=C1C=C(CF)C(=O)N1
Product: CPOC1=NC(=O)C=C1CF
Barrier: 23.7 kcal/mol

Reactant: C=P.O=C1C=C(CF)C(=O)N1
Product: C=PC1(CF)CC(=O)NC1=O
Barrier: 24.6 kcal/mol

Reactant: C=P.O=C1C=C(CF)C(=O)N1
Product: CPOC1=NC(=O)C(CF)=C1
Barrier: 25.1 kcal/mol

Reactant: C=P.O=C1C=C(CF)C(=O)N1
Product: O=C1NC2=CC1(CF)CPO2
Barrier: 42.5 kcal/mol

Reactant: C[N+](=C=C=C=C[O-])/C(Cl)=C/S
Product: CN(C#CC#CO)/C(Cl)=C/S
Barrier: 58.9 kcal/mol